Calculated reactions, lowest barriers found (gas phase, no zero-point energy; products apart; from a machine-learned potential)

**C/C=C(/CC#N)C(C)C=O**
* C=C[C@]1(CC#N)[C@@H](C)[C@@H]1O, Ea = 41.7 ± 0.7 kcal/mol, ΔE = 19.7 ± 0.7 kcal/mol
* C/C=C\O.CC=C=CC#N, Ea = 69.9 ± 0.7 kcal/mol, ΔE = 43.6 ± 0.7 kcal/mol
* C=C/C(=C\C)CC#N.C=O, Ea = 70.4 ± 0.7 kcal/mol, ΔE = 28.7 ± 0.7 kcal/mol  (loss of formaldehyde)
* C[C@H]1CO[C@H](C)/C1=C\C#N, Ea = 72.9 ± 2.1 kcal/mol, ΔE = -3.6 ± 0.7 kcal/mol

* * *

**CSPC(C)(N)C1=C(C)N1**
* CS[P-]C(C)([NH3+])C1=C(C)N1, Ea = 41.3 ± 0.7 kcal/mol, ΔE = 27.6 ± 0.7 kcal/mol  ([1,3] hydrogen shift)
* CSP1[C@]2(N[C@@H]2C)[C@@]1(C)N, Ea = 41.9 ± 0.8 kcal/mol, ΔE = -30.9 ± 0.7 kcal/mol

* * *

**CC1C(N)=C1CC[SiH2]O**
* C/C=C(\[C]N)CC[SiH2]O, Ea = 27.2 ± 0.6 kcal/mol, ΔE = -0.6 ± 0.6 kcal/mol  (ring opening)
* C/C=C(/[C]N)CC[SiH2]O, Ea = 37.8 ± 0.6 kcal/mol, ΔE = -2.1 ± 0.6 kcal/mol  (ring opening)
* C/C=C1/CC[Si@H](O)[C@@H]1N, Ea = 53.6 ± 0.6 kcal/mol, ΔE = -43.2 ± 0.6 kcal/mol
* C[C@H]1[C@@H](N)[C@@]12CC[SiH2]O2, Ea = 60.5 ± 0.6 kcal/mol, ΔE = -20.6 ± 0.7 kcal/mol
* CCC1=C(N)C1C.O=[SiH2], Ea = 70.9 ± 0.6 kcal/mol, ΔE = 46.4 ± 0.6 kcal/mol
* C.N=C1C=C1CC[SiH2]O, Ea = 84.3 ± 0.7 kcal/mol, ΔE = 20.4 ± 0.6 kcal/mol  (loss of methane)
* C.NC1=CC/1=C\C[SiH2]O, Ea = 86.3 ± 0.7 kcal/mol, ΔE = 22.3 ± 0.6 kcal/mol  (loss of methane)
* C.NC1=CC/1=C/C[SiH2]O, Ea = 87.2 ± 0.6 kcal/mol, ΔE = 21.4 ± 0.6 kcal/mol  (loss of methane)

* * *

**C/C=N\C(CCl)=N\OS**
* CC1N=C(CCl)N1OS, Ea = 33.3 ± 0.6 kcal/mol, ΔE = 13.3 ± 0.6 kcal/mol  (ring closure (ring of 4))
* C=C/N=C(/CCl)NOS, Ea = 34.0 ± 0.6 kcal/mol, ΔE = 7.7 ± 0.6 kcal/mol  ([1,5] hydrogen shift)
* C/C=N\C(CCl)=[NH+]\O[S-], Ea = 36.9 ± 0.6 kcal/mol, ΔE = 27.2 ± 0.7 kcal/mol  ([1,3] hydrogen shift)